Addition: 25 computed examples (electronic energies, gas phase; relative to separate molecules; closed-shell steps only; machine-learned potential)

(barrier, reaction energy; kcal/mol)
BC.N#CCc1ccc(C#N)cc1 | CB[C@@H]1C=C(C#N)C=C[C@H]1CC#N | 17.6 ± 0.9 | 0.1 ± 0.9
BOC1C=CC1.O=NCCOP | BO[C@@H]1CC[C@@H]1O/N=C\COP | 28.9 ± 0.9 | -36.9 ± 0.8
C=C/C=C/OC.N#CCC#N | C/C=C\C(OC)C(C#N)C#N | 35.9 ± 0.8 | -18.9 ± 0.8
CC(=O)OCC#N.Cl | CC(=O)OCC(=N)Cl | 38.3 ± 0.6 | -7.6 ± 0.6
C=CC(=C)C.CC(=O)CC#N | C=C(CC#N)OC(C)C(=C)C | 39.0 ± 0.8 | -4.3 ± 0.8
C=C1OC1SC.S=C1C[C@@H]2O[C@H]12 | CS[C@H]1O[C@]1(C)SC1=C[C@@H]2O[C@H]12 | 39.2 ± 0.9 | -15.1 ± 0.8
BC.Cc1ccc(CC#N)cc1 | CB[C@]1(C)C=C[C@@H](CC#N)C=C1 | 40.7 ± 0.9 | 2.1 ± 0.9
BO.N#CCCO | N=C(BO)CCO | 41.1 ± 0.5 | -15.2 ± 0.5
F.N#CCCO | N=C(F)CCO | 41.3 ± 0.4 | -2.8 ± 0.4
CNC.N#CCF | CN(C)C(=N)CF | 41.5 ± 0.5 | -19.0 ± 0.5
C#N.CC(C)CC#N | CC(C)C=C=NC=N | 46.3 ± 0.6 | 19.6 ± 0.6
C#CC(C)NC.C=C(O)C(=C)Br | C=C(Br)C(=C)OC(=C)C(C)NC | 47.9 ± 0.8 | -30.7 ± 0.8
Br.N#CCc1ccc(C(F)(F)F)cc1 | N#CCC1=CCC(Br)(C(F)(F)F)C=C1 | 49.9 ± 1.1 | 13.2 ± 1.0
BO.CP(C)CC#N | BOC(=N)CP(C)C | 51.1 ± 0.6 | -0.3 ± 0.6
C#CCCC#N.CNC | C#CCCC(=N)[NH+]([CH2-])C | 53.3 ± 0.7 | 51.8 ± 0.6
C=CN(C)C.N#CCCF | CN(C)CCN=C=CCF | 53.7 ± 0.8 | 10.8 ± 0.7
C#N.N#CCO | N#CCOC=N | 53.8 ± 0.4 | -12.7 ± 0.4
C=CC(=C)C.CS(=O)CC#N | C=C(C)CCO[S+](C)[CH-]C#N | 54.3 ± 0.8 | 5.7 ± 0.8
CNC.N#CCc1ccco1 | CN(C)C1(CC#N)CC=CO1 | 55.2 ± 0.8 | -8.4 ± 0.8
C=COC.CC(C)(C)CC#N | COCCN=C=CC(C)(C)C | 55.4 ± 0.8 | 12.2 ± 0.8
N#CCBr.[SiH4] | N=C([SiH3])CBr | 63.4 ± 0.5 | -12.2 ± 0.3
N#CCCCO.[SiH4] | N=C([SiH3])CCCO | 69.0 ± 0.6 | -5.2 ± 0.5
C=CO.CS(=O)CC#N | [CH2-][S+](CC#N)OCCO | 70.1 ± 0.6 | 16.6 ± 0.6
OCC#CCl.OCC(O)CO | OC/C=C(/Cl)OCC(O)CO | 73.4 ± 0.8 | -41.3 ± 0.8
N#CCCCl.Oc1ccccc1 | N=C(CCCl)C1C=CC=C=C1O | 101.5 ± 0.9 | 64.5 ± 0.9